Computed reactions and their energies (gas phase, electronic energies; reactants and products apart; closed-shell steps only)

reactant: [BH3-]O/[C:1](C)=[NH+]\C(C)=[CH2:2]
product: [BH3-]O[C:1]1(C)[NH+]=C(C)[CH2:2]1
bonds: formed C1–C2
reaction energy: 152 ± 2 kJ/mol

reactant: [BH3-]O/C(C)=[NH+:1]\C(C)=[CH2:2]
product: [BH3-]OC(C)=[N+:1]=C(C)[CH3:2]
bonds: broken N1–H3; formed C2–H3
reaction energy: 13 ± 2 kJ/mol

---

reactant: C1C[C@H:2]2C(=[O:1])[C@@:3]2([OH:4])C1
product: C1C[CH:2]=C([OH:1])[C:3](=[O:4])C1
bonds: broken C2–C3, O4–H5; formed O1–H5
reaction energy: -161 ± 1 kJ/mol

---

reactant: C[C@H]1C[C@:1](C)(Cl)[N:2]=C=[C:3]1Br
product: C[C@H]1C[C@:1](C)(Cl)[C@@:3]1(Br)C#[N:2]
bonds: broken C1–N2; formed C1–C3
reaction energy: -153 ± 3 kJ/mol

reactant: C[C@H]1C[C@:1](C)([Cl:2])N=[C:3]=C1Br
product: CC1C[C:1](C)=N[C:3]([Cl:2])=C1Br
bonds: broken C1–Cl2; formed Cl2–C3
reaction energy: -176 ± 3 kJ/mol

reactant: C[C@H]1C[C@:1]([CH3:2])([Cl:3])N=C=C1Br
product: CC1C[C:1](=[CH2:2])N=C=C1Br.[ClH:3]
bonds: broken C1–Cl3, C2–H4; formed Cl3–H4
reaction energy: 84 ± 3 kJ/mol

reactant: C[C@H:1]1[CH2:2][C@:3](C)(Cl)N=C=[C:4]1Br
product: C/[C:3](Cl)=N/C#[C:4]Br.C[CH:1]=[CH2:2]
bonds: broken C1–C4, C2–C3
reaction energy: 108 ± 3 kJ/mol

reactant: C[C@]1(Cl)C[C@H:2]([CH3:1])[C:4](Br)=C=[N:3]1
product: CC(Cl)(C[CH:2]=[CH2:1])[NH:3]C#[C:4]Br
bonds: broken C1–H5, C2–C4; formed N3–H5
reaction energy: 39 ± 3 kJ/mol

---

reactant: CSCC[CH:3]=[NH:4].NC(=S)C([NH2:1])=[O:2]
product: CSCC[CH:3]([O:2]C(C(N)=S)=[NH:1])[NH2:4]
bonds: broken N1–H5; formed O2–C3, H5–N4
reaction energy: -9 ± 4 kJ/mol

reactant: CSCC[CH:3]=N.NC(C(N)=[S:2])=[O:1]
product: CSCC[C:3](=N)[S:2]/C(N)=C(\N)[OH:1]
bonds: broken C3–H4; formed O1–H4, S2–C3
reaction energy: 17 ± 4 kJ/mol

---

reactant: C/[C:2](=C/[CH3:1])C[C:3](ON)=[S:4]
product: C[C@@:2]1(C=[CH2:1])C[C@:3]1(ON)[SH:4]
bonds: broken C1–H5; formed C2–C3, S4–H5
reaction energy: 102 ± 3 kJ/mol

reactant: NO[C:3](C/C(=C\[CH3:1])[CH3:2])=[S:4]
product: NO[CH:3](CC(C=[CH2:1])=[CH2:2])[SH:4]
bonds: broken C1–H5, C2–H6; formed C3–H5, S4–H6
reaction energy: 63 ± 3 kJ/mol

reactant: C/[CH:1]=[C:2](/C)CC(=S)O[NH2:3]
product: C[CH2:1][C:2]1(C)CC(=S)O[NH:3]1
bonds: broken N3–H4; formed C1–H4, C2–N3
reaction energy: -60 ± 3 kJ/mol

reactant: C/C=C(/C)[CH2:1][C:2](ON)=[S:3]
product: C/C=C(/C)[C@@H:1]1[C@@H:2](ON)[S:3]1
bonds: broken C1–H4; formed C1–S3, C2–H4
reaction energy: 54 ± 3 kJ/mol

reactant: C/[CH:1]=[C:2](/C)CC(=S)O[NH2:3]
product: C[C@H:1]1[C@@H:2](C)CC(=S)O[NH:3]1
bonds: broken N3–H4; formed C1–N3, C2–H4
reaction energy: -46 ± 3 kJ/mol

---

reactant: C1CO[C:2](=[O:1])O1.N1OC1[S:4][F:3]
product: C1CO[C:2]([O:1][S:4]C2NO2)([F:3])O1
bonds: broken F3–S4; formed O1–S4, C2–F3
reaction energy: -13 ± 3 kJ/mol

reactant: C1CO[C:2](=[O:1])O1.FSC1O[NH:3]1
product: FSC1O[N:3]1[C:2]1([OH:1])OCCO1
bonds: broken N3–H4; formed O1–H4, C2–N3
reaction energy: -2 ± 3 kJ/mol

---

reactant: CC(C)C1[CH2:1]C=C[N:2]1[OH:3]
product: CC(C)C1[CH:1]=CC=[N:2]1.[OH2:3]
bonds: broken C1–H4, N2–O3; formed O3–H4
reaction energy: -120 ± 3 kJ/mol

reactant: CC(C)C1C[CH:1]=C[N:2]1[OH:3]
product: CC(C)[C@@H]1C[C@@H:1]([OH:3])C=[N:2]1
bonds: broken N2–O3; formed C1–O3
reaction energy: -149 ± 3 kJ/mol

reactant: CC(C)[CH:1]1CC=C[N:2]1[OH:3]
product: CC(C)[CH2:1]C/C=C\[N:2]=[O:3]
bonds: broken C1–N2, O3–H4; formed C1–H4
reaction energy: 70 ± 3 kJ/mol

---

reactant: CN[C@@H](C)[C@@H:1](N=[S:4])[CH2:2][NH2:3]
product: CNC(C)/[CH:1]=N/[SH:4].[CH2:2]=[NH:3]
bonds: broken C1–C2, N3–H5; formed S4–H5
reaction energy: 27 ± 9 kJ/mol

reactant: C[C@@H]([C@H](CN)[N:2]=[S:3])[NH:1]C
product: C[C@H]1[C@H](CN)[NH:2][S:3][N:1]1C
bonds: broken N1–H4; formed N1–S3, N2–H4
reaction energy: -91 ± 9 kJ/mol

reactant: CN[C@@H](C)[C@H]([CH2:1]N)[N:2]=S
product: CN[C@@H](C)[C@H]([CH:1]=[NH2+])[NH:2][S-]
bonds: broken C1–H3; formed N2–H3
reaction energy: 20 ± 9 kJ/mol

reactant: CN[C@@H](C)[C@H:1](CN)N=[S:2]
product: CNC(C)/[C:1](CN)=N/[SH:2]
bonds: broken C1–H3; formed S2–H3
reaction energy: -75 ± 9 kJ/mol

reactant: C[NH:1][C@H:2]([C@H](CN)N=S)[CH3:3]
product: C[NH2:1].NCC(N=S)[CH:2]=[CH2:3]
bonds: broken N1–C2, C3–H4; formed N1–H4
reaction energy: 86 ± 9 kJ/mol

---

reactant: C=N/[CH:1]=C(/O)[CH:2](C)[C:3](C)(C)[OH:4]
product: C=N[CH2:1]/C(O)=[CH:2]/C.C[C:3](C)=[O:4]
bonds: broken C2–C3, O4–H5; formed C1–H5
reaction energy: 57 ± 3 kJ/mol

reactant: C=N/[CH:1]=C(/O)[CH:2](C)[C:3](C)(O)[CH3:4]
product: C=N[CH2:1]/C(O)=[CH:2]/C.C[C:3](O)=[CH2:4]
bonds: broken C2–C3, C4–H5; formed C1–H5
reaction energy: 103 ± 3 kJ/mol

reactant: C=N/C=[C:1](/[OH:2])[CH:3](C)C(C)(C)O
product: C=NC=[C:1]=[O:2].CC(C)(O)[CH2:3]C
bonds: broken C1–C3, O2–H4; formed C3–H4
reaction energy: 102 ± 3 kJ/mol

reactant: C=N/C=[C:1](/[OH:2])[CH:3](C)C(C)(C)O
product: C=NC=[C:1]=[C:3](C)C(C)(C)O.[OH2:2]
bonds: broken C1–O2, C3–H4; formed O2–H4
reaction energy: 127 ± 3 kJ/mol

---

reactant: O[BH2-:2][N+](COC(F)(F)F)=[CH2:1]
product: O[BH:2]N(COC(F)(F)F)[CH:1].[H:3][H:4]
bonds: broken C1–H3, B2–H4; formed H3–H4
reaction energy: 146 ± 3 kJ/mol

reactant: C=[N+:1]([CH2:2]OC(F)(F)F)[BH2-:3]O
product: C=[N:1][BH:3]O.FC(F)(F)O[CH3:2]
bonds: broken N1–C2, B3–H4; formed C2–H4
reaction energy: -53 ± 3 kJ/mol

---

reactant: CS[C:2](C(O)[CH:3]=C=[NH:4])=[CH2:1]
product: CS[C@@:2]1([CH3:1])[C@@H](O)[C@@H:3]1C#[N:4]
bonds: broken N4–H5; formed C1–H5, C2–C3
reaction energy: -90 ± 3 kJ/mol

reactant: C=C(SC)[CH:1](C=C=[NH:3])[OH:2]
product: C=C(SC)/[CH:1]=C\C#[N:3].[OH2:2]
bonds: broken C1–O2, N3–H4; formed O2–H4
reaction energy: -61 ± 3 kJ/mol

reactant: CS[C:2](C(C=C=N)[OH:3])=[CH2:1]
product: CS[C@@:2]1([CH3:1])[C@H](C=C=N)[O:3]1
bonds: broken O3–H4; formed C1–H4, C2–O3
reaction energy: 30 ± 3 kJ/mol

reactant: C=C(SC)[CH:1]([OH:2])[CH:3]=C=N
product: C=C(SC)[CH:1]=[O:2].N=C=[CH2:3]
bonds: broken C1–C3, O2–H4; formed C3–H4
reaction energy: 42 ± 3 kJ/mol

---

reactant: C[SiH2]/C=[N:1]/C(C)(C)[SH:2]
product: C[SiH2]/C=[NH+:1]/C(C)(C)[S-:2]
bonds: broken S2–H3; formed N1–H3
reaction energy: 85 ± 2 kJ/mol

reactant: C[SiH2]/[CH:1]=N/[C:2](C)(C)[SH:3]
product: C[SiH2][C:1]#[N+][C-:2](C)C.[SH2:3]
bonds: broken C1–H4, C2–S3; formed S3–H4
reaction energy: 162 ± 2 kJ/mol

reactant: C[SiH2]/C=N/[C:1](C)([CH3:2])[SH:3]
product: C[SiH2]/C=N/[C:1](C)=[CH2:2].[SH2:3]
bonds: broken C1–S3, C2–H4; formed S3–H4
reaction energy: 87 ± 2 kJ/mol

reactant: CC(C)(S)/[N:2]=C/[SiH2:1]C
product: CC(C)(S)[NH:2]/C=[SiH:1]\C
bonds: broken Si1–H3; formed N2–H3
reaction energy: 98 ± 2 kJ/mol

reactant: C[SiH2]/C=N/[C:1](C)([CH3:2])[SH:3]
product: C[SiH2]/C=N/[C:1](C)=[S:3].[CH4:2]
bonds: broken C1–C2, S3–H4; formed C2–H4
reaction energy: 55 ± 2 kJ/mol